Ring opening, calculated (gas phase, no zero-point energy; closed-shell steps only; machine-learned potential)

(barrier; kcal/mol)
NC1=CC(N)(Cl)[SH+][BH2-]1 → N/C([BH2-]S)=C/C(=[NH2+])Cl: 10.1 ± 0.6
CCN1[C@@H]2C[C@@H](C)[C@H]1S2 → CC[N+]1=CC[C@@H](C)[C@H]1[S-]: 16.3 ± 0.6
CPNC1=C(O)C1 → C=C(O)[C]NPC: 18.3 ± 0.5
CC1CC(F)=C1N → C=C(F)/C(N)=C/C: 35.1 ± 0.5
CC(=O)C(=O)CC1=CCC1 → C=CC(=C)CC(=O)C(C)=O: 35.8 ± 0.5
N=NC(=N)C1=CCC1 → C=CC(=C)C(=N)N=N: 37.5 ± 0.6
CC1=C(Cl)N=CNC1 → C=C(C)/C(Cl)=N\C=N: 37.6 ± 0.6
CCC(=S)C1CN1 → C=[NH+]/C=C(/[S-])CC: 38.5 ± 0.5
N=C1C=C[SiH2]1 → N=C=CC=[SiH2]: 44.4 ± 0.4
CC1(C)CSCN1 → C=[NH+]C(C)(C)C[S-]: 63.7 ± 2.1